Calculated relative energies of isomers, kcal/mol (gas phase, no zero-point energy; best shapes found; ±0.6 kcal/mol)

| isomer | energy |
|---|---|
| CN1CNNC1=N | 0 |
| CN(C#N)CNN | 15 |
| CN1[C]NNNC1 | 54 |

| isomer | energy |
|---|---|
| C=C(C)C#[N+][B-](F)(F)F | 0 |
| F[B-](F)(F)[N+]#CC1CC1 | 7 |
| FB(F)/N=C(\F)C1CC1 | 26 |
| F[B-](F)(F)/[NH+]=C1/[C@H]2C[C@@H]12 | 32 |
| F[B-](F)(F)[NH+]=C=C1CC1 | 37 |

| isomer | energy |
|---|---|
| C=C(Cl)C(C)(N)C(N)=O | 0 |
| C[C@@]1(C(N)=O)N[C@@]1(C)Cl | 6 |
| C=C(Cl)C(C)(N)C(=N)O | 13 |

| isomer | energy |
|---|---|
| CC1=CC(Br)=NC1 | 0 |
| CC1C=CC(Br)=N1 | 2 |
| CC1=CN=C(Br)C1 | 3 |
| CC1C=CN=C1Br | 5 |
| CC1C=NC(Br)=C1 | 8 |